Loss of hydrogen fluoride, calculated reaction energy and barrier (gas phase, no zero-point energy; products apart; closed-shell steps only; ±0.6 kcal/mol)

(reaction energy, barrier; kcal/mol)
N[C@@]1(O)N[C@@H]1CF>>C=CNC(=N)O.F  -16.4  41.5
O[C@@H](Cl)[C@H](F)[SiH3]>>F.O/C(Cl)=C\[SiH3]  4.0  64.3
FC1(C2COC2)CCCC1>>C1=C(C2COC2)CCC1.F  14.9  54.1
C=C=CC(C)(F)SC>>C#C/C=C(\C)SC.F  11.4  55.7
CCOC(F)/N=N/C>>C=N/N=C/OCC.F  3.3  69.9
C=C1CC[C@@H](F)[C@H]1C>>C=C1CC=CC1C.F  14.3  58.7
CC(CN)C/N=C\F>>F.NCC1CC=NC1  -0.1  72.9
CSC(OC(=O)O)P(F)CBr>>CS/C(OC(=O)O)=P/CBr.F  38.9  68.6
CC(CN)C/N=C\F>>F.[C-]#[N+]CC(C)CN  14.2  47.4
CC[Si@@H](CSCl)[C@H](C)[C@@H](N)F>>CC[Si@@H](CSCl)[C@H](C)C=N.F  15.8  45.3